Addition, calculated reaction energy and barrier (gas phase, electronic energies; relative to separate molecules; machine-learned potential, ±0.8 kcal/mol)

reaction energy, barrier in kcal/mol
- C=C1O[SiH2]1.C=C=CC(=S)Br → C=C/C=C(\Br)S[SiH]1OC1=C: -56.5, 28.5
- C/N=N\C(F)=S.OP1CC=C1Cl → C/N=N\C(F)(S)OP1CC=C1Cl: -10.2, 29.1
- CSSNC=S.O=C(F)/N=C/F → CSSNC(=S)C(F)/N=C(\O)F: -10.9, 41.9
- CC1C=C1C=O.CC1OCN1S → C[C@@H]1/C(=C/O)[C@H]1C[C@H]1OCN1S: -33.5, 53.7